Calculated reactions, lowest barriers found (gas phase, no zero-point energy; products apart; closed-shell steps only; machine-learned potential)

Start: C[C@@]1(F)CN[C@]1(C)F

| product | barrier (kcal/mol) | reaction energy (kcal/mol) | kind |
|---|---|---|---|
| CC1=NCC1(C)F.F | 48 ± 1 | +14 ± 1 | loss of hydrogen fluoride |

* * *

Start: COC(CO)CCN

| product | barrier (kcal/mol) | reaction energy (kcal/mol) | kind |
|---|---|---|---|
| CO.NC/C=C\CO | 71 ± 1 | +19 ± 1 | loss of methanol |
| C=C(CCN)OC.O | 75 ± 1 | +5 ± 1 | loss of water |
| C=N.COC(C)CO | 84 ± 1 | +19 ± 1 |  |
| C=O.NCCCCO | 90 ± 2 | +11 ± 1 | loss of formaldehyde |
| C=O.COCCCN | 102 ± 1 | +20 ± 1 | loss of formaldehyde |